Calculated reactions and barriers (gas phase, electronic energies; reactants and products apart)

O=C(O)[CH:1]=[NH:2].[SH2:3]>>O=C(O)[CH:1]([NH2:2])[SH:3]
broken S3-H4; formed C1-S3, N2-H4
barrier 27.7 ± 0.4 kcal/mol, energy change -18.5 ± 0.4 kcal/mol

N=C[C:1](O)=[O:2].[SH2:3]>>N=C[C:1](O)([OH:2])[SH:3]
broken S3-H4; formed C1-S3, O2-H4
barrier 39.6 ± 0.4 kcal/mol, energy change 5.8 ± 0.4 kcal/mol

OC(C=[NH:1])=[O:2].[SH2:3]>>OC(=C[NH:1][SH:3])[OH:2]
broken S3-H4; formed N1-S3, O2-H4
barrier 42.5 ± 0.5 kcal/mol, energy change 15.9 ± 0.4 kcal/mol

N=C[C:1](=O)[OH:2].[SH2:3]>>N=C[C:1](=O)[SH:3].[OH2:2]
broken C1-O2, S3-H4; formed C1-S3, O2-H4
barrier 46.5 ± 0.4 kcal/mol, energy change 4.8 ± 0.4 kcal/mol

O=C(O)[CH:1]=[NH:2].[SH2:3]>>O=C(O)[CH2:1][NH:2][SH:3]
broken S3-H4; formed C1-H4, N2-S3
barrier 61.6 ± 2.0 kcal/mol, energy change -7.8 ± 0.4 kcal/mol

* * *

Cl[CH:1]=[NH:2].[SH2:3]>>Cl[CH:1]([NH2:2])[SH:3]
broken S3-H4; formed C1-S3, N2-H4
barrier 32.9 ± 0.3 kcal/mol, energy change -15.0 ± 0.3 kcal/mol

N=[CH:1][Cl:2].[SH2:3]>>N=[CH:1][SH:3].[ClH:2]
broken C1-Cl2, S3-H4; formed C1-S3, Cl2-H4
barrier 41.3 ± 0.3 kcal/mol, energy change -2.5 ± 0.3 kcal/mol